Computed reactions and their energies (gas phase, electronic energies; products apart; ±0.6 kcal/mol)

# CC(=O)NC(C)(N)N=N
  CC(=N)N.CC=O.N#N   ΔE = -24 kcal/mol
  CC(=O)N[C-](C)[NH3+].N#N   ΔE = 7 kcal/mol
  CC(=N)N=N.CC(=N)O   ΔE = 30 kcal/mol
  CC(=O)NC(C)N.N#N   ΔE = -49 kcal/mol
  C/C([O-])=N/C(C)([NH3+])N=N   ΔE = 37 kcal/mol
  C.CC(N)(N=N)N=C=O   ΔE = 16 kcal/mol